Partners for CC(=O)NC1=CC1: lowest computed barriers found (electronic energies, gas phase; reactants and products apart; closed-shell steps only)

barrier and reaction energy in kcal/mol
hydrogen chloride → CC(=O)N=C1CC1.Cl   10.9 ± 0.6   -7.2 ± 0.6
nitrone → CN1COC(C)(NC2=CC2)O1   17.6 ± 0.8   -6.3 ± 0.8
performic acid → CC(=O)NC1=C[C@@H]1[C@H](O)OO   21.0 ± 0.8   -9.4 ± 0.8
methanethiol → CC(=O)N=C1CC1.CS   27.0 ± 0.7   -7.2 ± 0.6
cyclopentadiene → CC(=O)N[C@@H]1C[C@H]1C1C=CC=C1   27.0 ± 0.8   -48.0 ± 0.8
vinyl alcohol → C=C(CCC=O)NC(C)=O   31.9 ± 0.7   -68.1 ± 0.7
pyrrole → CC(=O)NC1(n2cccc2)CC1   36.3 ± 0.8   -46.4 ± 0.8
methanol → COC(C)(O)NC1=CC1   38.7 ± 0.6   -1.0 ± 0.6
methyl vinyl ether → COC(C)O/C(C)=N\C1=CC1   38.7 ± 0.8   -2.7 ± 0.8
trimethylphosphine → CC(=O)N[C@@]1(P(C)C)C[C@@H]1C   76.5 ± 2.2   -48.6 ± 0.8